[4+2] cycloaddition: 25 computed examples (gas phase, no zero-point energy; relative to separate molecules; closed-shell steps only)

(barrier; kcal/mol)
N#CC(F)F.c1ccncc1>>FC(F)C1=N[C@H]2C=C[C@@H]1C=N2  32.8 ± 0.8
CSC#N.Oc1ccccc1>>CSC1=N[C@H]2C=C[C@@H]1C(O)=C2  47.6 ± 0.8
C=COC.N#CC(N)=O>>COC1COC(N)=C=N1  63.3 ± 0.7
C#CC#N.c1ccoc1>>C1=C=N[C@H]2C=CO[C@H]2C=1  39.4 ± 0.6
C=CC#N.C=CC(=C)C>>C=CC1=NCC(C)=CC1  31.9 ± 0.6
C=P.N#Cc1ccco1>>N#C[C@]12C=C[C@H](O1)PC2  9.8 ± 0.6
C=C(C)C#N.C=CC=C>>CC1(C#N)CC=CCC1  21.3 ± 0.6
C=CO.N#Cc1ccncc1>>N#CC1=C[C@H]2N=C[C@@H]1C[C@H]2O  31.2 ± 0.8
C=CC(=C)OC.N#CO>>COC1=CCC(O)=NC1  27.4 ± 0.6
C=CC(=C)C.N#Cc1ccc(F)cc1>>C=C(C)[C@H]1C[C@H]2C=C(C#N)[C@@H]1C=C2F  36.0 ± 1.0
C#N.C=CC(=C)C>>CC1=CCC=NC1  29.4 ± 0.5
C#N.Cc1ccc(C#N)cc1>>CC1=CC2N=CN=C=C2C=C1  64.0 ± 0.8
N#Cc1ccccc1.c1cc[nH]c1>>C1=N[C@H]2NC=C[C@H]2[C@H]2C=CC=CC=12  66.8 ± 0.9
C=CC#N.C=COC>>COC1CC=C=NC1  45.9 ± 2.1
C=CC(=C)C.N#Cc1ccc(F)cc1>>CC1=CC[C@H]2C(C#N)=CC=C(F)[C@H]2C1  35.0 ± 1.0
C=CCC#N.Oc1ccccc1>>C=CCC1=N[C@H]2C=C[C@@H]1C(O)=C2  50.4 ± 0.8
N#Cc1ccco1.c1ccncc1>>N#CC1=C[C@H]2[C@@H]3C=C[C@@H](N=C3)[C@H]2O1  38.1 ± 0.9
N#Cc1ccccc1.c1ccncc1>>N#C[C@@]12C=C[C@@H](C=C1)[C@H]1N=CC=C[C@H]12  51.2 ± 1.0
C=C/C=C/OC.N#CC#N>>CO/C=C/C1CN=C=C=N1  73.0 ± 0.7
C#N.c1ccncc1>>C1=CN2C=CC1N=C2  55.5 ± 0.6
C=COC.N#COc1ccccc1>>CO[C@H]1C[C@H]2C=C[C@@H]1C(OC#N)=C2  38.5 ± 0.9
N#Cc1ccc(N)cc1.c1ccoc1>>NC1=C[C@H]2C(=C=N[C@H]3OC=C[C@H]32)C=C1  66.0 ± 1.0
N#CCC#N.c1ccncc1>>N#CCC1=N[C@H]2C=C[C@@H]1N=C2  39.0 ± 0.8
N#CCN.Nc1ccccc1>>NCC1=N[C@H]2C=C[C@@H]1C=C2N  48.1 ± 0.8
C[Si](C)(C)C#N.c1cc[nH]c1>>C[Si](C)(C)C1=N[C@H]2C=C[C@@H]1N2  42.7 ± 0.8